Calculated reaction energies (electronic energies, gas phase; reactants and products apart; closed-shell steps only; machine-learned potential)

# S=C=C=C1CO1.[O-]C1=C2[S+]3OC23CN1

| product | reaction energy (kJ/mol) | kind |
|---|---|---|
| O=C1C[C@@]23SO[C@@]2(CNC3=O)C1=C=S | -429 ± 4 |  |
| O=C1NC[C@@]23OS[C@@]12[C@]1(C#CS3)CO1 | -108 ± 4 |  |

* * *

# C[C@@]12C[C@@H]([SiH2]NO1)N2N

| product | reaction energy (kJ/mol) | kind |
|---|---|---|
| C=C(C)ON[SiH2]/C=N/N | -15 ± 3 |  |

* * *

# CNC1=CC1(C)N

| product | reaction energy (kJ/mol) | kind |
|---|---|---|
| CN[C]/C=C(/C)N | -44 ± 2 | ring opening |
| CNC1(N)C=C1C | 8 ± 2 | [1,3] shift of a group |

* * *

# CC(OS(C)(=O)=O)c1ccc(Cl)cc1

| product | reaction energy (kJ/mol) | kind |
|---|---|---|
| C/C=C1\C=CC(Cl)=CC1OS(C)(=O)=O | 124 ± 4 | [3,3] sigmatropic shift |
| C=S(=O)(O)OC(C)c1ccc(Cl)cc1 | 202 ± 4 | [1,3] hydrogen shift |
| CC(=O)c1ccc(Cl)cc1.CS(=O)O | 69 ± 4 |  |
| CC(=O)c1ccc(Cl)cc1.C[SH](=O)=O | 86 ± 4 |  |

* * *

# COC(C)OS(C)(=O)=O

| product | reaction energy (kJ/mol) | kind |
|---|---|---|
| C=COC.CS(=O)(=O)O | 88 ± 3 |  |
| C=S(=O)(O)OC(C)OC | 203 ± 3 | [1,3] hydrogen shift |
| CC=O.COS(C)(=O)=O | 52 ± 3 | loss of acetaldehyde |
| COC(C)=O.C[SH](=O)=O | 37 ± 3 |  |
| CC1OCS(C)(=O)(O)O1 | 165 ± 3 |  |

* * *

# CC(=O)SC(P)(S)NN

| product | reaction energy (kJ/mol) | kind |
|---|---|---|
| CC(=O)S.NNC(P)=S | 19 ± 3 |  |
| CC(=O)SC(=P)NN.S | 40 ± 3 | loss of hydrogen sulfide |
| CC(=O)SC(P)=S.NN | 73 ± 3 |  |

* * *

# CS(=O)(=O)OCCOC(F)(F)F

| product | reaction energy (kJ/mol) | kind |
|---|---|---|
| C=COC(F)(F)F.CS(=O)(=O)O | 64 ± 4 |  |
| C=S(=O)(O)OCCOC(F)(F)F | 204 ± 4 | [1,3] hydrogen shift |
| C=COS(C)(=O)=O.OC(F)(F)F | 66 ± 4 |  |
| CC(OC(F)(F)F)OS(C)(=O)=O | -25 ± 4 |  |

* * *

# COCOPSC

| product | reaction energy (kJ/mol) | kind |
|---|---|---|
| COC.CSP=O | 15 ± 2 |  |
| C.COCOP=S | -7 ± 2 | loss of methane |
| COC=O.CSP | 46 ± 2 |  |
| C.CSPOC=O | -42 ± 2 | loss of methane |
| CSP1COCO1.[H][H] | 63 ± 2 | loss of hydrogen |